Computed reactions, easiest found (electronic energies, gas phase; products apart; closed-shell steps only; ±0.5 kcal/mol)

Reactions of C=COC1(C)CO1
* CC(=O)CCC=O, reaction energy -41 kcal/mol   barrier 41 kcal/mol
* C=COC(C)C=O, reaction energy -17 kcal/mol   barrier 51 kcal/mol
* C=COC(=C)CO, reaction energy -7 kcal/mol   barrier 58 kcal/mol
* C=C1CO1.CC=O, reaction energy +20 kcal/mol   barrier 58 kcal/mol
* C[C@]12COC[C@H]1O2, reaction energy -13 kcal/mol   barrier 72 kcal/mol


Reactions of C[C@H]1CC(C)(N)C[C@@H]1C
* C=C1C[C@H](C)[C@@H](C)C1.N, reaction energy +16 kcal/mol   barrier 75 kcal/mol